[1,2] hydrogen shift: 10 computed examples (electronic energies, gas phase; closed-shell steps only)

barrier, reaction energy in kcal/mol
N#C/N=c1\nc[nH]c(=O)o1>>N#C/N=c1\[nH+][c-][nH]c(=O)o1  78.1 ± 0.7  24.2 ± 0.7
NSCCl>>N[SH+][CH-]Cl  76.6 ± 0.3  48.4 ± 0.3
CC1=NCOB1O>>Cc1[nH+]co[b-]1O  62.7 ± 0.5  22.5 ± 0.5
C=COC(=C=C(C)C)CN=O>>C=COC(=C=C(C)C)/C=[NH+]\[O-]  49.3 ± 0.8  -5.1 ± 0.8
C/[N+]([O-])=C/c1ccco1>>C[NH+]([O-])[C]c1ccco1  90.2 ± 0.6  82.3 ± 0.6
C/C=N\C([SiH3])=C/OC>>C/C=N\C([SiH2-])/C=[O+]/C  69.7 ± 0.6  32.3 ± 0.6
CCC1=C(C)CBO1>>CCC1=[O+][BH2-]C=C1C  30.5 ± 0.6  22.5 ± 0.6
COc1ccc(/C=[N+](/C)[O-])cc1>>COc1ccc([C][NH+](C)[O-])cc1  93.0 ± 0.8  86.8 ± 0.8
C=NCOC(CF)C(C)C>>[CH]NCOC(CF)C(C)C  85.2 ± 0.7  36.3 ± 0.7
CC1(Br)ONC=C1F>>C[C@@]1(Br)ON[C][C@H]1F  61.5 ± 0.6  20.7 ± 0.6